Computed reactions and barriers (electronic energies, gas phase; relative to separate molecules; machine-learned potential, ±0.9 kcal/mol)

C1CC1N=[C:2]=[CH2:1].CN[CH2:3][B:4](C)N>>C/[NH+]=[CH:3]/[B-:4](C)(N)[CH2:1]/[CH:2]=N/C1CC1
broken C3-H5; formed C1-B4, C2-H5
barrier 38.7 kcal/mol, ΔE -8.7 kcal/mol